Calculated reactions, lowest barriers found (electronic energies, gas phase; relative to the pair in contact; products in contact; ±0.6 kcal/mol)

product, barrier, reaction energy (kcal/mol)

CSCC(=O)O[O-].N
CSCC(=O)[O-].NO	31	-47